[R]CS(=O)(=O)Cl with hydroxylamine: calculated barriers for 8 substituents R (gas phase, electronic energies; reactants and products apart; lowest routes found; ±0.6 kcal/mol)

R = cyano: N#CCS(=O)(=O)Cl.NO → Cl.N#CCS(=O)(=O)NO

| R | barrier (kcal/mol) | reaction energy (kcal/mol) |
|---|---|---|
| cyano | 22.3 | -8.2 |
| silyl | 24.4 | -5.0 |
| chloro | 24.1 | -7.4 |
| amino | 18.9 | -3.3 |
| 2-oxopropyl | 24.1 | -4.4 |
| H | 24.7 | -4.8 |
| fluoromethyl | 23.8 | -7.4 |
| bromo | 25.6 | -4.7 |